Calculated relative energies of isomers, kcal/mol (gas phase, no zero-point energy; best shapes found; machine-learned potential, ±0.7 kcal/mol)

CC/C(F)=C/C=N\C=O < CC/C(F)=C1\CN=CO1 < [C-]#[N+]C/C(O)=C(/F)CC
0.0, 1.1, 18.1

CCC=C=C(C)/C(N)=C/O < CCC#C/C(C)=C(/N)CO < CCC#C[C@H](C)[C@]1(N)CO1 < CCC=C=C(C)C1(N)CO1
0.0, 1.4, 16.1, 17.3

C[C@H](O)O[C@@H](O)N(C)[C@H](N)S < CC(O)OC(O)[NH+](C)C(N)[S-] < C[C@H](O)O[C@@H](O)N(C)[C@H]([NH3+])[S-]
0.0, 10.3, 13.5

C=CC1=C=C(C)NS1 < C=C=C=C(C=C)SN < C=C=C(C#CC)SN < C#CC(=C=CC)SN < C=CC1=C(SN)C1=C < C=C=C1C(C)=C1SN
0.0, 8.0, 13.9, 17.0, 18.5, 34.3